Lowest calculated barriers found (gas phase, no zero-point energy; relative to separate molecules; products apart, ions in contact; closed-shell steps only)

# OC1NOC1(Br)Br

| product | barrier (kcal/mol) | reaction energy (kcal/mol) |
|---|---|---|
| N=CO.O=C(Br)Br | 39.7 ± 2.1 | -47.8 ± 0.5 |
| NOC(Br)(Br)C=O | 43.9 ± 0.5 | -6.1 ± 0.5 |
| Br.O=C(Br)C1NO1 | 50.5 ± 0.5 | 5.4 ± 0.6 |
| O[C@@H](Br)[C@@]1(Br)NO1 | 55.7 ± 0.5 | -0.2 ± 0.5 |
| BrC1(Br)C=NO1.O | 61.4 ± 0.5 | 14.4 ± 0.5 |
| O=C(Br)C(O)NBr | 64.1 ± 2.1 | -37.4 ± 0.5 |

---

# CC1=C=NC(N)N1C

| product | barrier (kcal/mol) | reaction energy (kcal/mol) |
|---|---|---|
| C[N-]C(C)=C=NC=[NH2+] | 12.1 ± 0.6 | -5.3 ± 0.6 |
| C[C-](C#N)/[N+](C)=C\N | 23.7 ± 2.1 | -26.2 ± 0.6 |

---

# C=C(F)N(CC)C(=O)O

| product | barrier (kcal/mol) | reaction energy (kcal/mol) |
|---|---|---|
| CC/N=C(/C)F.O=C=O | 24.5 ± 0.6 | -13.3 ± 0.6 |
| C=C(F)NCC.O=C=O | 43.6 ± 0.6 | -2.6 ± 0.6 |
| C/C(F)=N/C(=O)O.C=C | 53.9 ± 0.6 | 16.1 ± 0.6 |
| C#CN(CC)C(=O)O.F | 67.3 ± 0.6 | 32.8 ± 0.6 |

---

# CC(O)(Cl)C=C=NO

| product | barrier (kcal/mol) | reaction energy (kcal/mol) |
|---|---|---|
| CC(=O)C=C=NO.Cl | 27.8 ± 0.6 | 4.1 ± 0.6 |
| C=C(O)C=C=NO.Cl | 38.5 ± 0.6 | 16.6 ± 0.6 |
| C#CNO.CC(=O)Cl | 47.2 ± 0.6 | 25.3 ± 0.6 |
| CC(O)(Cl)/C=C\N=O | 63.6 ± 0.6 | -2.1 ± 0.6 |

---

# OCCC/C=N/[OH2+]

| product | barrier (kcal/mol) | reaction energy (kcal/mol) |
|---|---|---|
| C1=N[OH+]CCC1.O | 8.8 ± 0.5 | -10.0 ± 0.5 |
| N=CCCC=[OH+].O | 14.2 ± 0.5 | -26.0 ± 0.5 |
| C#[N+]CCCO.O | 16.1 ± 0.5 | -41.1 ± 0.5 |
| OCCC/C=[NH+]/O | 38.2 ± 0.5 | -31.5 ± 0.5 |

---

# COCC(O)CCO

| product | barrier (kcal/mol) | reaction energy (kcal/mol) |
|---|---|---|
| COC/C=C\CO.O | 74.1 ± 0.3 | 17.9 ± 0.3 |
| CO/C=C/CCO.O | 76.2 ± 0.3 | 11.7 ± 0.3 |
| CCO.COCC=O | 92.5 ± 0.3 | 19.2 ± 0.3 |
| C=O.COCC(C)O | 95.4 ± 0.4 | 19.3 ± 0.3 |
| COC.O=CCCO | 96.8 ± 0.3 | 17.2 ± 0.3 |

---

# CC(=O)N1CS1

| product | barrier (kcal/mol) | reaction energy (kcal/mol) |
|---|---|---|
| C=[N+]([S-])C(C)=O | 25.5 ± 0.4 | 4.1 ± 0.4 |
| CC1=NCSO1 | 39.5 ± 2.0 | -8.6 ± 0.4 |
| C=[S+]/N=C(/C)[O-] | 43.2 ± 0.5 | 5.3 ± 0.5 |
| C1NS1.C=C=O | 66.1 ± 0.4 | 33.4 ± 0.4 |
| CC1(O)N=CS1 | 66.4 ± 0.4 | -6.1 ± 0.4 |
| O=C1CN1CS | 68.7 ± 2.0 | 16.4 ± 0.4 |
| C=C(O)N1CS1 | 72.8 ± 0.4 | 20.7 ± 0.4 |

---

# CC(=S)SN.SC=C1CCC1

| product | barrier (kcal/mol) | reaction energy (kcal/mol) |
|---|---|---|
| CC(S)(SN)C1(C=S)CCC1 | 21.4 ± 0.8 | -11.1 ± 0.8 |
| CC(SN)SC1(C=S)CCC1 | 21.7 ± 0.8 | -13.7 ± 0.8 |